Calculated relative energies of isomers, kJ/mol (gas phase, no zero-point energy; best shapes found; ±3 kJ/mol)

| isomer | energy |
|---|---|
| CCOC(=S)C=N | 0 |
| CCOC(S)=C=N | 123 |
| CCOC1(S)C=N1 | 162 |

---

| isomer | energy |
|---|---|
| N[C@@H]1C/C(=C\Cl)[C@H]2CN12 | 0 |
| C/C(N)=N/CC=C=CCl | 27 |
| C[C@@H](N)N1C[C@@H]1C#CCl | 162 |
| CC(N)[NH+]1CC1=C=[C-]Cl | 335 |

---

| isomer | energy |
|---|---|
| C[C@@]1(F)C[C@@H]2CC[C@@]1(Br)O2 | 0 |
| C=C(F)[C@@]1(Br)CC[C@@H](C)O1 | 51 |
| C=CCCC(O)(Br)C(=C)F | 113 |

---

| isomer | energy |
|---|---|
| CC(S)CCC(=N)CO | 0 |
| CCC(N)(CO)C(C)=S | 7 |
| CC(=S)CCC(N)CO | 13 |
| C[C@@]1(S)CC[C@]1(N)CO | 26 |